Computed reactions and their energies (gas phase, no zero-point energy; products apart; closed-shell steps only; machine-learned potential, ±3 kJ/mol)

reaction, reaction energy (kJ/mol)
C=C[C@H](CC)[C@H](C)N>>C/C=C/CC.CC=N  66
C=C[C@H](CC)[C@H](C)N>>C/C=C/CC.C=CN  78
C=C[C@H](CC)[C@H](C)N>>C=C/C(=C\C)CC.N  44
C=C[C@H](CC)[C@H](C)N>>CCC1[C@H](C)N[C@H]1C  17
C=C[C@H](CC)[C@H](C)N>>C.C=CC(C=N)CC  64
C=C[C@H](CC)[C@H](C)N>>CC[C@@H]1[C@@H](N)C[C@H]1C  -2
C=C[C@H](CC)[C@H](C)N>>C=CCCC.CC=N  75
C=C[C@H]1OC[C@H](P)[C@@H]1Cl>>C/C=C\[C@@H](Cl)[C@@H](P)C=O  -14
C=C(O[SiH2]C)C(C)(Cl)C(C)=O>>C=C1O[Si@H](C)O[C@@H](C)[C@@]1(C)Cl  -171
C=C(O[SiH2]C)C(C)(Cl)C(C)=O>>C=C(O[SiH2]C)C(=C)C(C)=O.Cl  67
C=C(O[SiH2]C)C(C)(Cl)C(C)=O>>C[SiH2]O[C@]1(C)CC(=O)[C@@]1(C)Cl  6
C=C(O[SiH2]C)C(C)(Cl)C(C)=O>>C#CC(C)(Cl)C(C)=O.C[SiH2]O  133
CO[C@]1(N)CC[C@H](O)[C@H]1C>>CO.C[C@H]1C(=N)CC[C@@H]1O  59
CO[C@]1(N)CC[C@H](O)[C@H]1C>>CC1=C(N)CCC1O.CO  56
CO[C@]1(N)CC[C@H](O)[C@H]1C>>COC1(N)CCC=C1C.O  45
CO[C@]1(N)CC[C@H](O)[C@H]1C>>CO[C@]1(N)CC=C[C@H]1C.O  56
CO[C@]1(N)CC[C@H](O)[C@H]1C>>COC1=CC[C@H](O)[C@H]1C.N  62
CO[C@]1(N)CC[C@H](O)[C@H]1C>>CC[C@@](N)(OC)[C@H](C)C=O  31